[1,2] hydrogen shift, calculated barrier and reaction energy (gas phase, no zero-point energy; closed-shell steps only)

(barrier, reaction energy; eV)
CPCC(=S)/C(O)=N/S → CPCC(=S)/C(O)=[NH+]/[S-]: 2.26 ± 0.03, -0.02 ± 0.03
C[C@@H]1C=NN[C@]1(C)C#CF → C[C@@H]1[C]NN[C@]1(C)C#CF: 3.27 ± 0.03, 1.63 ± 0.03
CC#CC=C=CO → CC#C/C=C\[C]O: 2.64 ± 0.01, 1.26 ± 0.01
CC1(O)N[BH2-]C1=[NH2+] → CC1(O)[NH2+][BH-]=C1N: 1.89 ± 0.02, 0.02 ± 0.02
CCC#C/N=C\Br → C/C=C\[C]/N=C\Br: 2.90 ± 0.02, 0.63 ± 0.02
O=C(Nc1ccc(Cl)cc1)NC1CO1 → O=C(Nc1ccc(Cl)cc1)NC1[CH-][OH+]1: 2.97 ± 0.04, 2.61 ± 0.04